Computed reactions, easiest found (gas phase, electronic energies; products apart, ions in contact; closed-shell steps only; from a machine-learned potential)

C=C=C1[SiH2][C@H](O)[C@@]1(F)Cl

| product | barrier (kcal/mol) | reaction energy (kcal/mol) | kind |
|---|---|---|---|
| C=C=C([SiH2]F)/C(Cl)=C/O | 37.2 ± 0.6 | -56.3 ± 0.6 |  |
| C=C=C([SiH2]Cl)/C(F)=C/O | 43.1 ± 0.7 | -40.0 ± 0.6 |  |
| C=C/C([SiH2]C=O)=C(\F)Cl | 56.8 ± 0.6 | -13.5 ± 0.6 |  |

C#CC(C)(CO)N(N)Br

| product | barrier (kcal/mol) | reaction energy (kcal/mol) | kind |
|---|---|---|---|
| Br.C#CC(C)(CO)N=N | 18.3 ± 0.6 | -2.0 ± 0.7 | loss of hydrogen bromide |
| C=C=C(C)CO.N=NBr | 39.7 ± 0.6 | 5.7 ± 0.6 |  |
| C=C=C(C)N(N)Br.C=O | 46.5 ± 0.6 | 16.6 ± 0.6 | loss of formaldehyde |
| C=C1OCC1(C)N(N)Br | 76.8 ± 0.7 | -9.6 ± 0.6 |  |

C=C(C)/N=C(\C)CC

| product | barrier (kcal/mol) | reaction energy (kcal/mol) | kind |
|---|---|---|---|
| CCC1(C)CC(C)=N1 | 40.9 ± 0.6 | 2.5 ± 0.6 | ring closure (ring of 4) |
| CC(C)=NC1(C)CC1 | 66.4 ± 0.6 | 10.6 ± 0.6 |  |
| C=C(C)N/C(C)=C/C | 67.1 ± 0.6 | 5.2 ± 0.6 | [1,3] hydrogen shift |
| C=C(C)N1CC1CC | 76.9 ± 2.1 | 18.5 ± 0.6 |  |
| CCC(C)N=C1CC1 | 78.4 ± 2.1 | 24.7 ± 0.6 |  |

C=CC(N)(C=N)C(C)(C)C=N

| product | barrier (kcal/mol) | reaction energy (kcal/mol) | kind |
|---|---|---|---|
| C=[C-]C([NH3+])(C=N)C(C)(C)C=N | 73.6 ± 0.8 | 61.3 ± 0.8 | [1,3] hydrogen shift |
| C=CC(N)(C=N)C(=C)C.C=N | 86.4 ± 2.1 | 29.4 ± 0.8 |  |
| C#N.C=CC(N)(C=N)C(C)C | 104.1 ± 0.8 | 9.4 ± 0.8 | loss of hydrogen cyanide |
| C[C@]1(C=N)CCC[C@@]1(N)C=N | 104.8 ± 0.8 | -17.8 ± 0.8 |  |

N/C=C\N(O)CO

| product | barrier (kcal/mol) | reaction energy (kcal/mol) | kind |
|---|---|---|---|
| N=C/C=N/CO.O | 20.2 ± 0.5 | -24.8 ± 0.5 | loss of water |
| [NH2+]=C/C=N/CO.[OH-] | 39.2 ± 2.1 | 37.4 ± 2.1 | dissociation |
| C=O.NC/C=N\O | 51.3 ± 0.5 | 11.8 ± 0.5 | loss of formaldehyde |

CN=C=C=C=NN

| product | barrier (kcal/mol) | reaction energy (kcal/mol) | kind |
|---|---|---|---|
| CN=C=C=CN=N | 65.9 ± 0.6 | 3.3 ± 0.5 | [1,3] hydrogen shift |
| CN=C=CC1=NN1 | 77.2 ± 0.5 | 3.3 ± 0.5 |  |